Computed reactions, easiest found (gas phase, electronic energies; products apart; machine-learned potential, ±3 kJ/mol)

reaction, barrier, reaction energy (kJ/mol)
CO[C@@]1(N)C(C)=NC[C@H]1[SiH3]>>C=O.CC1=C(N)C([SiH3])CN1,195,+94
CO[C@@]1(N)C(C)=NC[C@H]1[SiH3]>>CC1=NCC([SiH3])C1=N.CO,215,+47
CO[C@@]1(N)C(C)=NC[C@H]1[SiH3]>>COC1=C(C)N=CC1[SiH3].N,266,+62
CO[C@@]1(N)C(C)=NC[C@H]1[SiH3]>>CO[C@@]12N[C@]1(C)NC[C@H]2[SiH3],332,+84
CO[C@@]1(N)C(C)=NC[C@H]1[SiH3]>>COC(=N)/C(C)=N\CC[SiH3],360,+36
CO[C@@]1(N)C(C)=NC[C@H]1[SiH3]>>C/C=N/CC([SiH3])C(=N)OC,372,+31